Computed reactions, easiest found (electronic energies, gas phase; reactants and products apart; closed-shell steps only; from a machine-learned potential)

product, reaction energy, barrier (kcal/mol)

Reactions of Nc1ccc(CCCC2CO2)cc1
Nc1ccc(CCCCC=O)cc1	-22.1 ± 0.9	60.1 ± 2.2
CC(=O)CCCc1ccc(N)cc1	-29.4 ± 0.9	62.0 ± 2.2
N=C1C=CC(CCCC2CO2)=CC1	26.9 ± 0.9	81.1 ± 0.9  ([1,3] hydrogen shift)

Reactions of C[C@H]1[C@H](N)OCC[C@@]1(O)N=O
C[C@@H](C=N)[C@@](O)(CCO)N=O	12.6 ± 0.8	61.9 ± 0.8

Reactions of C1=CNNCN1.CC1=CC12NS2
C[C@]1([C@H]2C=NNCN2)C[C@]12NS2	-48.2 ± 0.8	31.8 ± 0.9  (addition)
C=C1[C@H]([C@@H]2CNNCN2)[C@]12NS2	-24.3 ± 0.8	47.6 ± 0.9  (addition)

Reactions of CN1SCC1(CF)OC#N
CN(C#N)SCC(=O)CF	-19.6 ± 0.7	39.1 ± 0.7
C=NC(CF)(CS)OC#N	-10.7 ± 0.7	46.3 ± 2.1

Reactions of C1=C[C@H]2N[C@H]2C1.CC(N)N=O
C[C@@H](N=O)N[C@@H]1C[C@H]2N[C@H]2C1	-18.0 ± 0.8	59.2 ± 0.8  (addition)
C[C@@H](N=O)N[C@@H]1CC[C@@H]2N[C@H]12	-18.3 ± 0.8	59.3 ± 0.8  (addition)

Reactions of C=C(N)C(O)(C#N)OC=O
C=C(N)C(=O)C#N.O=CO	2.1 ± 0.7	18.2 ± 0.7  (loss of formic acid)
N#C/C(O)=C(\N)COC=O	-5.5 ± 0.7	45.5 ± 0.7  ([3,3] sigmatropic shift)
C=C1N[C@H](O)O[C@]1(O)C#N	3.1 ± 0.7	49.5 ± 0.8
N#C[C@]1(O)O[C@H](O)CC1=N	1.1 ± 0.7	51.6 ± 0.7

Reactions of CSCCCC(=O)OO
C=C(O)OO.C=CSC	50.1 ± 0.6	74.0 ± 0.6
CSCC/C=C(/O)OO	28.3 ± 0.6	77.6 ± 0.6  ([1,3] hydrogen shift)

Reactions of C[C@H](O)/N=C1/C[C@H]1C
CC1CC1=N.CC=O	13.9 ± 0.6	45.0 ± 0.6  (loss of acetaldehyde)
C.CC1C/C1=N/C=O	8.7 ± 0.6	90.7 ± 0.6  (loss of methane)

Reactions of C/N=C1/C=CC(C)N1
C[N-]C1=CCC(C)=[NH+]1	36.3 ± 0.6	54.9 ± 0.6  ([1,2] hydrogen shift)
CNC1=C=CC(C)N1	42.6 ± 0.6	70.4 ± 0.6  ([1,3] hydrogen shift)
C[N-]C1=CC=C(C)[NH2+]1	41.7 ± 0.6	73.3 ± 0.6  ([1,2] hydrogen shift)
C=C/C=C\C(=N)NC	13.8 ± 0.6	82.0 ± 0.6
CNc1ccc(C)[nH]1	-5.8 ± 0.6	91.1 ± 0.6  ([1,5] hydrogen shift)
C=NC1=CCC(C)N1	12.0 ± 0.6	92.9 ± 0.6  ([1,5] hydrogen shift)

Reactions of CC=C=C(C)CCF
C=CF.CC#CCC	24.3 ± 0.6	60.0 ± 0.6
C=CC(C)=C=CC.F	9.4 ± 0.6	61.8 ± 0.6  (loss of hydrogen fluoride)
C=CC#CC.CCF	21.8 ± 0.6	82.2 ± 2.1

Reactions of OCCCc1cccs1
C1=CSC2(C1)CCCO2	7.9 ± 0.6	64.6 ± 0.6
C=CCc1cccs1.O	12.4 ± 0.6	72.4 ± 0.6  (loss of water)
C1=C[C@H]2OCCC[C@@H]2S1	10.6 ± 0.6	74.9 ± 0.6
O[C@H]1CC[C@@]12C=CCS2	20.1 ± 0.6	81.2 ± 0.6
OC[C@H]1C[C@]12C=CCS2	26.0 ± 0.6	87.1 ± 0.6
C=O.CCc1cccs1	18.7 ± 0.6	94.0 ± 0.6  (loss of formaldehyde)
OCCC=C=C/C=C\S	48.9 ± 0.6	96.3 ± 0.7
C=C=CC(=S)CCCO	42.5 ± 0.6	107.4 ± 0.6

Reactions of NCCCS
C=CCN.S	21.0 ± 0.3	70.2 ± 0.4  (loss of hydrogen sulfide)
C=CCS.N	14.1 ± 0.3	72.0 ± 0.4  (loss of ammonia)
C1CNC1.S	30.8 ± 0.3	80.4 ± 0.4  (loss of hydrogen sulfide)
NCCC=S.[H][H]	34.0 ± 0.3	83.2 ± 0.3  (loss of hydrogen)
C=CS.CN	24.8 ± 0.3	83.3 ± 2.0  (loss of methylamine)
N=CCCS.[H][H]	30.0 ± 0.3	106.2 ± 0.4  (loss of hydrogen)
CC(N)CS	-4.0 ± 0.3	116.5 ± 0.3